Ring closure (ring of 5), calculated (electronic energies, gas phase; ±0.5 kcal/mol)

(barrier, reaction energy; kcal/mol)
N/C=C/N=C\C#CF | NC1C=NC=C1[C]F | 32.2 | 8.1
C=NCC(=C)N=C | C=C1C[N+](=C)C[N-]1 | 32.5 | 31.4
C=C(F)SC1=CC1 | FC1=[S+][C-]2CC2C1 | 49.0 | 13.2
CC(=S)CPC=S | CC1=[S+]C([S-])PC1 | 10.1 | 9.2